[1,3] hydrogen shift: 6 computed examples (gas phase, electronic energies; closed-shell steps only)

(barrier, reaction energy; eV)
OC1=NSCN1 | O=C1NCSN1 | 1.82 ± 0.02 | -0.36 ± 0.02
CC(=S)C1C=CC1 | C=C(S)C1C=CC1 | 2.57 ± 0.02 | 0.16 ± 0.02
C/C(=N\S)[C@H](F)[C@@H](C)Br | C/C(NS)=C(\F)C(C)Br | 2.83 ± 0.03 | 0.39 ± 0.03
ONCCBr | O[NH2+]C[CH-]Br | 3.00 ± 0.02 | 2.78 ± 0.02
O=C(S)C1=NNC(Br)C1=O | O=C(S)c1n[nH]c(Br)c1O | 3.08 ± 0.03 | -0.77 ± 0.03
O=C1CC=C(O)C1 | OC1=CCC(O)=C1 | 3.25 ± 0.01 | 0.42 ± 0.01